Isomers by computed energy, eV (electronic energies, gas phase; best shapes found)

| isomer | energy |
|---|---|
| OC1(F)CCSN1 | 0.00 |
| O/N=C(\F)CCS | 1.68 ± 0.02 |
| O/N=C(/F)CCS | 1.74 ± 0.02 |
| CCS/C(F)=N/O | 1.84 ± 0.02 |
| ONC1(F)CCS1 | 2.02 ± 0.02 |
| [O-][NH2+]C1(F)CCS1 | 3.01 ± 0.02 |

| isomer | energy |
|---|---|
| CC(C)=NC(C)/C(Br)=N\S | 0.00 |
| C=CNC(C)(C)/C(Br)=N/S | 0.04 ± 0.09 |
| CC(C)=[NH+]C(C)/C(Br)=N/[S-] | 0.94 ± 0.09 |
| C[C@H]1NC(C)(C)[C@]1(Br)N=S | 1.10 ± 0.09 |
| C/C=[NH+]/C(C)(C)/C(Br)=N/[S-] | 1.22 ± 0.09 |